Computed activation energies (gas phase, electronic energies; from a machine-learned potential)

product, barrier (kJ/mol)

# C[C@@H]1O[C@H]1C#CN
CC(=O)CC#CN	210 ± 9
CC(=O)C=C=CN	273 ± 2
CCC(=O)C#CN	278 ± 9


# C1=CC2=C(N1)N2
N=C1[C]NC=C1	5 ± 2  (ring opening)
[NH-]C1=C=CC=[NH+]1	15 ± 2  (ring opening)


# CNCC(Br)C1=CN1
C[NH+]1CC(Br)[C-]2NC21	72 ± 2  (ring closure (ring of 5))
C[NH2+]C/C=C1C=N/1.[Br-]	118 ± 3  (loss of bromide)
CNCC(Br)C1=NC1	331 ± 9  ([1,3] hydrogen shift)
CNC[C@@H](Br)[C@H]1C=N1	339 ± 9  ([1,3] hydrogen shift)